Calculated relative energies of isomers, kcal/mol (electronic energies, gas phase; best shapes found; machine-learned potential, ±0.6 kcal/mol)

isomer,energy
CC(=O)/N=C(/C)C(C)=O,0.0
C=C1N=C(C)C(C)(O)O1,2.5
C=C(O)/C(C)=N\C(C)=O,6.5
C=C=NC(C)(C)C(=O)O,10.0
C=C(O)/N=C(/C)C(C)=O,18.2